Computed reactions, easiest found (electronic energies, gas phase; reactants and products apart; from a machine-learned potential)

Reactant: CC(=O)NCCOS(C)(=O)=O.COO
Product: COOC(C)(O)NCCOS(C)(=O)=O
Reaction energy: 5 ± 1 kcal/mol
Barrier: 34 ± 1 kcal/mol

Reactant: CC(=O)NCCOS(C)(=O)=O.COO
Product: CC(=O)NCCOS(C)(=O)(O)COO
Reaction energy: 47 ± 1 kcal/mol
Barrier: 93 ± 1 kcal/mol

Reactant: C=C(OF)/C(Br)=N/PC
Product: CP/N=C(\Br)C(=O)CF
Reaction energy: -84 ± 1 kcal/mol
Barrier: 17 ± 2 kcal/mol

Reactant: C=C(OF)/C(Br)=N/PC
Product: CP/N=C(\Br)C1(F)CO1
Reaction energy: -66 ± 1 kcal/mol
Barrier: 20 ± 2 kcal/mol

Reactant: CC(C#N)OS(C)(=O)=O.CO
Product: COS(C)(=O)(O)OC(C)C#N
Reaction energy: 35 ± 1 kcal/mol
Barrier: 41 ± 1 kcal/mol

Reactant: CC(C#N)OS(C)(=O)=O.CO
Product: CC(O)C#N.CS(=O)(=O)CO
Reaction energy: -1 ± 1 kcal/mol
Barrier: 89 ± 1 kcal/mol

Reactant: CC(C#N)OS(C)(=O)=O.CO
Product: C.COS(=O)(=O)OC(C)C#N
Reaction energy: -4 ± 1 kcal/mol
Barrier: 97 ± 1 kcal/mol

Reactant: COCCCOS(C)(=O)=O
Product: C=CCOC.CS(=O)(=O)O
Reaction energy: 19 ± 1 kcal/mol
Barrier: 46 ± 1 kcal/mol

Reactant: COCCCOS(C)(=O)=O
Product: C=S(=O)(O)OCCCOC
Reaction energy: 51 ± 1 kcal/mol
Barrier: 71 ± 1 kcal/mol